Isomers by computed energy, kcal/mol (electronic energies, gas phase; best shapes found; machine-learned potential, ±0.6 kcal/mol)

| isomer | energy |
|---|---|
| C=C1CC/C1=N/OC | 0.0 |
| C=C1CC=C1NOC | 15.4 |
| C=C=C(C=C)NOC | 22.4 |
| CO/N=C1\[C@@H]2C[C@]12C | 27.4 |

---

| isomer | energy |
|---|---|
| CC(C)C1BONP(N)C1 | 0.0 |
| CC(C)C1CP(N)[NH+]2O[BH-]12 | 1.7 |
| BONP(N)CC=C(C)C | 26.1 |
| BONP(N)/C=C/C(C)C | 29.6 |
| CC(C)C(BON)CP=N | 34.6 |

---

| isomer | energy |
|---|---|
| COC1C(=O)OC([O-])=C1C(F)(F)F | 0.0 |
| COC(=O)/C=C(\C(=O)[O-])C(F)(F)F | 0.3 |
| COC(=O)/C(=C\C(=O)[O-])C(F)(F)F | 1.3 |
| [CH2-][OH+]C1C(=O)OC([O-])=C1C(F)(F)F | 75.8 |

---

| isomer | energy |
|---|---|
| C[C@@H]1CCC[C@H]1CS | 0.0 |
| CC[C@@H](C)[C@@]1(C)CS1 | 8.5 |
| C=C(CS)C(C)CC | 14.8 |
| C[C@@H]1CC[C@]1(C)CS | 17.5 |
| CC[C@@H]1C[C@@]1(C)CS | 20.1 |